[1,5] hydrogen shift, calculated barrier and reaction energy (electronic energies, gas phase; closed-shell steps only; machine-learned potential)

barrier, reaction energy in kJ/mol
C#CC(=O)C(C)NN>>C=C=C([O-])C(C)N=[NH2+]  183 ± 2  181 ± 9
CNC1=C(SN)C(C)C=C1>>CNC1=CCC(C)=C1SN  119 ± 3  -12 ± 3
[BH3-]O[N+](=O)/C=C/[Si](C)(C)C>>BO/[N+]([O-])=C\C[Si](C)(C)C  86 ± 3  -156 ± 3
C=C(O)C(=O)/C(=C\S)CS>>C/C(O)=C([O-])\C(C=[SH+])=C/S  247 ± 9  131 ± 9
NS(=O)(=O)Cc1cccs1>>NS(=O)(=O)/C=C1/C=CCS1  430 ± 3  68 ± 3
C=C(CC)C1=C2CC21>>CC/C(C)=C1\C2=CC21  289 ± 2  34 ± 1
CC1CC=NC(OC=O)=N1>>CC1=NC(OC=O)=NCC1  173 ± 3  -18 ± 3